Lowest calculated barriers found (gas phase, no zero-point energy; reactants and products apart; closed-shell steps only; machine-learned potential)

# CC1(F)OS1.CC1OC1(C)C

| product | reaction energy (kJ/mol) | barrier (kJ/mol) |
|---|---|---|
| CC(=O)F.CC1[O+]([S-])C1(C)C | 21 ± 3 | 139 ± 9 |

# CCC(C)=C=C=NO

| product | reaction energy (kJ/mol) | barrier (kJ/mol) |
|---|---|---|
| CC/C(C)=C/C#[N+][O-] | -89 ± 2 | 218 ± 2 |
| C=C.CC#C/C=N/O | 60 ± 2 | 224 ± 3 |

# C=C[C@@H](/C(S)=C/O)[C@H](Cl)OC

| product | reaction energy (kJ/mol) | barrier (kJ/mol) |
|---|---|---|
| CO[C@@H](Cl)[C@@H]1C(=S)[C@@H](O)[C@H]1C | -1 ± 3 | 122 ± 3 |
| C=C[C@H]([C@H](Cl)OC)[C@@H](S)C=O | -14 ± 3 | 165 ± 3 |
| C=CC(=C\OC)/C(S)=C/O.Cl | 59 ± 3 | 171 ± 3 |
| CO[C@@H](Cl)[C@H]1CCS/C1=C\O | -80 ± 3 | 222 ± 9 |

# O=C=C1CCCC1Cl

| product | reaction energy (kJ/mol) | barrier (kJ/mol) |
|---|---|---|
| O=C(Cl)C1=CCCC1 | -59 ± 2 | 125 ± 2 |
| OC1=C2CCCC12Cl | 204 ± 2 | 441 ± 3 |
| OC1=C2[C@@H]1CC[C@@H]2Cl | 222 ± 2 | 443 ± 2 |

# BrSOC1=CC1.N#CN=S

| product | reaction energy (kJ/mol) | barrier (kJ/mol) |
|---|---|---|
| N#C/N=S1\C=C(OSBr)C1 | -262 ± 9 | 47 ± 9 |

# CC1=[C-][O+]=C=C1F.N/C=C(\O)F

| product | reaction energy (kJ/mol) | barrier (kJ/mol) |
|---|---|---|
| CC1=C(F)[C@@H]([C@@H](N)C(=O)F)O[C]1 | -412 ± 9 | 7 ± 9 |

# ClC1CC=NC1.OC1CP1O

| product | reaction energy (kJ/mol) | barrier (kJ/mol) |
|---|---|---|
| OP1C[C@@H]1O[C@H]1C[C@@H](Cl)CN1 | -52 ± 3 | 130 ± 3 |

# N=C=C1CN=C(NN)S1

| product | reaction energy (kJ/mol) | barrier (kJ/mol) |
|---|---|---|
| N=C=C1CN/C(=N/N)S1 | 9 ± 3 | 229 ± 3 |
| N=C=C(S)CN=C=NN | 108 ± 3 | 262 ± 3 |
| NNC1=NCC2(C=N2)S1 | 56 ± 3 | 262 ± 3 |
| N=C=C/C=N\C(=S)NN | 3 ± 3 | 340 ± 3 |